Calculated reactions (gas phase, electronic energies; products apart; machine-learned potential, ±0.3 kcal/mol)

reactant: CC(=[C:1](C)C)[CH2:2][CH2:3][OH:4]
product: CC([CH:1](C)C)=[CH2:2].[CH2:3]=[O:4]
bonds: broken C2–C3, O4–H5; formed C1–H5
reaction energy: 20.2 kcal/mol
barrier: 45.5 kcal/mol

reactant: CC(C)=C(C)[CH2:1][CH2:2][OH:3]
product: CC(C)=C(C)[CH:1]=[CH2:2].[OH2:3]
bonds: broken C1–H4, C2–O3; formed O3–H4
reaction energy: 9.5 kcal/mol
barrier: 71.9 kcal/mol

reactant: CC(C)=C(C)[CH2:1][CH2:2][OH:3]
product: CC(C)=C(C)[CH3:1].[CH2:2]=[O:3]
bonds: broken C1–C2, O3–H4; formed C1–H4
reaction energy: 19.6 kcal/mol
barrier: 91.4 kcal/mol

reactant: CC(C)=C(C)C[CH2:1][OH:2]
product: CC(C)=C(C)C[CH:1]=[O:2].[H:3][H:4]
bonds: broken C1–H3, O2–H4; formed H3–H4
reaction energy: 25.0 kcal/mol
barrier: 92.0 kcal/mol